Isomers, calculated energies in kJ/mol (electronic energies, gas phase; best shapes found; from a machine-learned potential, ±1.5 kJ/mol)

isomer,energy
O/N=C/CS,0
C=NOCS,44
O=NCCS,69
[O-][NH+]1CCS1,146